Retro-[2+2] cycloaddition, calculated reaction energy and barrier (gas phase, no zero-point energy; products apart; closed-shell steps only; machine-learned potential)

reaction energy, barrier in kJ/mol
C=C=C1O[C@H](C)[C@@]1(Cl)C(=O)F → C=C=C=C(Cl)C(=O)F.CC=O: +53 ± 3, 201 ± 3
CC(=C=NC1CON1)NF → C=O.CC(=C=NC=N)NF: -126 ± 3, 175 ± 9
CCC1=COC1(C)Cl → C#CCC.CC(=O)Cl: +23 ± 2, 276 ± 2
FC(F)(Br)C1(S)CSN1 → C=S.N=C(S)C(F)(F)Br: +43 ± 3, 241 ± 9
FCC(=S)CC1CCC1 → C=C.C=CCC(=S)CF: +99 ± 3, 290 ± 9
FC=C=C1CCN1NBr → C=C.FC=C=C=NNBr: +119 ± 3, 239 ± 3
C[C@H]1CC[C@]1(C)C(C)(C)Cl → C=C(C)C(C)(C)Cl.C=CC: +91 ± 3, 270 ± 9
OC#CNC1=N[C@H]2ON[C@@H]12 → C1=CON1.N#CNC#CO: +67 ± 3, 299 ± 3
N#CC#CC1=C(F)CO1 → C=O.N#CC#CC#CF: +119 ± 3, 291 ± 3
BN1[C@H](CC)[C@@H](C)N1C → BN=CCC.C/C=N/C: -7 ± 3, 236 ± 9
C1OC(ON2NO2)O1 → C=O.O=CON1NO1: -27 ± 2, 145 ± 2
C=C1CCC1(Cl)OC → C=C(Cl)OC.C=C=C: +143 ± 2, 319 ± 2